Computed reactions and their energies (gas phase, electronic energies; products apart; from a machine-learned potential, ±3 kJ/mol)

product, reaction energy (kJ/mol)

CC/C(CCO)=C(/C)F
C=C(CC)C(C)F.C=O	91  (loss of formaldehyde)
CC[C@H]1CCO[C@]1(C)F	-78
C=C=C(CC)CCO.F	120  (loss of hydrogen fluoride)
C=O.CC/C(C)=C(/C)F	82  (loss of formaldehyde)
C=C(F)C1(CC)CC1.O	80  (loss of water)


CC(C)C(=O)C(C)C=N
C#N.C/C=C(\O)C(C)C	82  (loss of hydrogen cyanide)
C/C=C/N.CC(C)=C=O	132
C[C@H]1C(=O)C(C)(C)[C@@H]1N	18
CC(C)=C(O)C(C)C=N	38  ([1,3] hydrogen shift)
CC(C)[C@]1(O)N=C[C@H]1C	72
C#N.CCC(=O)C(C)C	36  (loss of hydrogen cyanide)
CC1C=NC1=O.CCC	121